[R]NC(=S)NCCl ([1,3] hydrogen shift): computed barriers against R (gas phase, no zero-point energy; lowest routes found; machine-learned potential, ±0.6 kcal/mol)

R = difluoromethyl: FC(F)NC(=S)NCCl → FC(F)N/C(S)=N\CCl

| R | barrier (kcal/mol) | reaction energy (kcal/mol) |
|---|---|---|
| H | 34 | 10 |
| 4-pyridyl | 36 | 13 |
| propargyl | 36 | 14 |
| difluoromethyl | 37 | 14 |
| cyclopropyl | 37 | 14 |
| dimethylphosphino | 39 | 15 |
| propynyl | 39 | 14 |
| formyl | 46 | 19 |